Easiest reactions found, calculated (electronic energies, gas phase; products apart; machine-learned potential)

Reactant: CC(C)C(=O)C#CBr
Product: C=CC.O=C=C=CBr
Barrier: 219 ± 2 kJ/mol
Reaction energy: 93 ± 2 kJ/mol

Reactant: CC(C)C(=O)C#CBr
Product: CC(C)C1=C(Br)C1=O
Barrier: 252 ± 2 kJ/mol
Reaction energy: 1 ± 2 kJ/mol

Reactant: CC(C)C(=O)C#CBr
Product: CC(C)=C(O)C#CBr
Barrier: 301 ± 2 kJ/mol
Reaction energy: 24 ± 2 kJ/mol

Reactant: CC(C)C(=O)C#CBr
Product: CC1(C)OC1=C=CBr
Barrier: 320 ± 9 kJ/mol
Reaction energy: 87 ± 2 kJ/mol

Reactant: CC(C)C(=O)C#CBr
Product: C#CBr.CC(C)=C=O
Barrier: 347 ± 2 kJ/mol
Reaction energy: 126 ± 2 kJ/mol